Calculated relative energies of isomers, kcal/mol (gas phase, electronic energies; best shapes found; from a machine-learned potential)

C=C(CO)C(C)(O)O < C[C@@]1(CO)O[C@]1(C)O ≈ CC(O)(O)C1(C)CO1
0, 5 ± 1, 5 ± 1

CC1=CC(N)=C=C=C1 < CC1=CC(=N)C=C=C1 < C#C/C=C(/C)C#CN < CC1=C=C(N)C=C=C1 < CC1=CC2=C1C(N)=C2
0, 8 ± 2, 20 ± 2, 31 ± 2, 54 ± 2

C=C/C=C1\OBCC1=O < C=C1OBOC1=C1CC1 < C=C1COC2=C1OBC2 < O=C1CBOC1=C1CC1 < O=C=CBOC=C1CC1
0, 1 ± 1, 16 ± 1, 22 ± 1, 33 ± 1

C=C(C)C(C)(N)C#CC < C=C(C)C1(C)N/C1=C/C < C=C=C1C(C)(C)C1(C)N < C=C(C)C(C)([NH3+])C#C[CH2-]
0, 6 ± 1, 16 ± 1, 56 ± 1

C[C@H](C=O)[C@H]1C=C(C#N)N1 < C/C=C/O/C(C#N)=C/C=N < CC[C@H]1O[C@@]2(C#N)N=C[C@@H]12 < C/C=C/OC1(C#N)C=CN1
0, 1 ± 1, 15 ± 1, 21 ± 1

OC1=NOC(O)(F)N=N1 < O=[NH+]C(=O)N/N=C(\[O-])F < O=C(F)/N=N\C(O)=[NH+]/[O-] < O=C(F)N1N=C(O)NO1
0, 12 ± 2, 19 ± 1, 21 ± 1

CC1=NC=CCO1 < C=C1NC=CCO1 < C[C@]12NC=C[C@H]1O2 < C=C=N/C=C\CO < C=C/C=[NH+]\C(=C)[O-]
0, 12 ± 1, 16 ± 1, 33 ± 1, 39 ± 1

CC1CC(=S)S[Si](C)(C)O1 < C/C=C/C(=S)S[Si](C)(C)O < CC1C=C(S)S[Si](C)(C)O1 < C=CCC(=S)S[Si](C)(C)O < C[C@H]1C[C@]2(S)C[Si@](C)(O1)S2 < CC(C=C=S)O[Si](C)(C)S
0, 3 ± 1, 6 ± 1, 8 ± 1, 9 ± 1, 22 ± 1

CC/C(C)=C(/C)C1=NOCO1 < C/C=C(C)\C(C)=C1/NOCO1 < CC1=C(C)[C@]2(NOCO2)[C@H]1C
0, 15 ± 1, 17 ± 1

C[C@H]1CONS[C@@H]1C < CC1CO[NH+]([S-])C1C < CC1C[NH+]([O-])SC1C < C[C@@H](C[O-])[C@@H](C)[S+]=N
0, 12 ± 1, 14 ± 1, 37 ± 2